Isomers, calculated energies in kcal/mol (electronic energies, gas phase; best shapes found; from a machine-learned potential)

isomer,energy
CC(C=O)NS,0
C/C(CO)=N/S,2 ± 2
C/C(CO)=[NH+]\[S-],3 ± 2
CC1COSN1,5 ± 2
CC(CO)N=S,19 ± 2

isomer,energy
O=CCNCCCCO,0
OCCC/C=N/CCO,1 ± 1
OCCCCN1CC1O,16 ± 1
[CH2-]/[N+](=C\O)CCCCO,39 ± 1